Calculated relative energies of isomers, eV (gas phase, electronic energies; best shapes found; machine-learned potential, ±0.02 eV)

CCC1C=C(C)C(OC)=C1C  0.00
CCC1(OC)C(C)=CC=C1C  0.09
CCC1(C)C=CC(C)=C1OC  0.13
CC[C@]1(C)CC=C(C)[C@@]12CO2  0.15
CCC1=CC=C(C)C1(C)OC  0.22
CO[C@H]1C(C)=C[C@@H]2[C@@H](C)[C@]12C  0.48
CC[C@]12CC=C(C)[C@@]1(OC)C2  0.50

---

CCC(C)(F)C(=O)Cl  0.00
CCC(F)(Cl)C(C)=O  0.21
C=C(O)C(F)(Cl)CC  0.71
C[C@]1(O)CC[C@]1(F)Cl  0.75

---

C[C@H]1NSC[C@H]1O[SiH3]  0.00
C/C=C(\CSN)O[SiH3]  0.45
C=CC(C)(O[SiH3])SN  0.55

---

ClC=C1CCOCC1  0.00
ClCC1=CCOCC1  0.00
CC1OCC/C1=C\Cl  0.04
CC1OCC=C1CCl  0.04
Cl[C@@]12CCO[C@@H](C1)C2  0.30
O=CCC1(CCl)CC1  0.36
ClC[C@]12CCO[C@H]1C2  0.47
C=C[C@]1(CCl)C[C@@H]1O  0.87
OCCC1(CCl)C=C1  1.98
CC1(CCl)[CH-][O+]=CC1  2.02

---

C[C@H]1SCCS[C@@H]1C  0.00
CC[C@]1(C)SC[C@H]1S  0.60
C/C=C(\C)SCCS  0.81

---

O=C1CC=CC=C1O  0.00
O=C1CC=CCC1=O  0.43
C=C/C=C\C(=O)C=O  1.17
C=CC1CC(=C=O)O1  2.78

---

C=C(Cl)C(=O)/C=C/F  0.00
C=C(Cl)C(=O)/C=C\F  0.13
C=C(Cl)C1=CC(F)O1  0.85
C=C(Cl)C1(F)C=CO1  1.10
F[C@H]1OC2=C(Cl)C[C@@H]21  2.43

---

C1=NCNC2=C1CCC2  0.00
C=N/C=C1/CCCC1=N  0.61
C=N/C=C(\C#N)CCC  0.64

---

N=CCC1=CC1=O  0.00
C=C1C(=O)/C1=C/N  0.27
NC1CC2=C1C2=O  2.02

---

ClC1=CCCC1Cl  0.00
ClC1=CCC(Cl)C1  0.00
ClC1(Cl)[C@H]2CC[C@H]21  1.51